Ring opening: 8 computed examples (electronic energies, gas phase; closed-shell steps only; from a machine-learned potential)

(barrier, reaction energy; kJ/mol)
CC1(N(C=O)C=O)N=CNO1>>C/C(=N\C=[NH+]/[O-])N(C=O)C=O  100 ± 3  58 ± 3
O=C(O)C1=NCC1>>C=NC(=C)C(=O)O  155 ± 2  -14 ± 2
C/C=C(/N)[C@H]1N[C@@H]1C>>C/C=[NH+]\[CH-]/C(N)=C\C  205 ± 3  59 ± 3
N[C@H]1[C@H]2C=C(F)[C@@H]12>>NC1C=CC(F)=C1  122 ± 9  -172 ± 2
CS[C@]12C[C@@]1(C)CS2>>C/[S+]=C1\CC1(C)C[S-]  231 ± 9  190 ± 9
Br[C@]12O[C@H]1CS2>>[S-]CC1[O+]=C1Br  220 ± 9  217 ± 9
CC1=COC[C@]2(N)ON2[C@@H]1Cl>>CC1=COCC(N)=[N+]([O-])C1Cl  121 ± 3  -51 ± 3
CC(=S)/C(F)=C1\NC1=O>>C/C([S-])=C(\F)C(=N)C#[O+]  41 ± 3  12 ± 9